Computed reactions, easiest found (gas phase, electronic energies; products apart)

Reactant: CB(CCN)C(C)=O
Product: C/[B-](=C\CN)C(C)=[OH+]
Barrier: 40.7 ± 0.6 kcal/mol
Reaction energy: +22.9 ± 0.6 kcal/mol

Reactant: CB(CCN)C(C)=O
Product: C=CB(C)C(C)=O.N
Barrier: 45.0 ± 0.6 kcal/mol
Reaction energy: +11.4 ± 0.6 kcal/mol

Reactant: CB(CCN)C(C)=O
Product: C[BH-](CC#[O+])CCN
Barrier: 53.5 ± 0.6 kcal/mol
Reaction energy: +22.4 ± 0.6 kcal/mol

Reactant: CB(CCN)C(C)=O
Product: C=N.CB(C)C(C)=O
Barrier: 61.2 ± 0.6 kcal/mol
Reaction energy: +19.9 ± 0.6 kcal/mol

Reactant: CB(CCN)C(C)=O
Product: C=C(O)B(C)CCN
Barrier: 62.9 ± 0.6 kcal/mol
Reaction energy: +3.1 ± 0.6 kcal/mol


Reactant: C=C(Cl)C1(SCC)CN1
Product: C=C(Cl)/C(=[NH+]/[CH2-])SCC
Barrier: 40.6 ± 0.7 kcal/mol
Reaction energy: +7.3 ± 0.6 kcal/mol

Reactant: C=C(Cl)C1(SCC)CN1
Product: C=C(Cl)/C(=[NH+]\[CH2-])SCC
Barrier: 46.2 ± 0.7 kcal/mol
Reaction energy: +12.4 ± 0.6 kcal/mol

Reactant: C=C(Cl)C1(SCC)CN1
Product: C/C(Cl)=C1/CN1.CC=S
Barrier: 46.8 ± 0.6 kcal/mol
Reaction energy: +29.4 ± 0.6 kcal/mol

Reactant: C=C(Cl)C1(SCC)CN1
Product: CCSC1=C(Cl)CNC1
Barrier: 47.6 ± 2.1 kcal/mol
Reaction energy: -23.0 ± 0.6 kcal/mol

Reactant: C=C(Cl)C1(SCC)CN1
Product: CCS/C(C=N)=C(/C)Cl
Barrier: 58.2 ± 2.1 kcal/mol
Reaction energy: -19.5 ± 0.6 kcal/mol

Reactant: C=C(Cl)C1(SCC)CN1
Product: C=C(Cl)C1=NC1.CCS
Barrier: 67.8 ± 0.6 kcal/mol
Reaction energy: +26.9 ± 0.6 kcal/mol

Reactant: C=C(Cl)C1(SCC)CN1
Product: C=C(Cl)/C(=N\C)SCC
Barrier: 67.9 ± 0.6 kcal/mol
Reaction energy: -14.3 ± 0.6 kcal/mol

Reactant: C=C(Cl)C1(SCC)CN1
Product: C#CC1(SCC)CN1.Cl
Barrier: 68.8 ± 0.6 kcal/mol
Reaction energy: +30.7 ± 0.6 kcal/mol

Reactant: C=C(Cl)C1(SCC)CN1
Product: C=C(Cl)/C(=N/C)SCC
Barrier: 70.1 ± 0.7 kcal/mol
Reaction energy: -13.3 ± 0.6 kcal/mol

Reactant: C=C(Cl)C1(SCC)CN1
Product: CCS[C@@]12N[C@@H]1[C@]2(C)Cl
Barrier: 80.0 ± 2.1 kcal/mol
Reaction energy: +16.1 ± 0.6 kcal/mol


Reactant: F[C@@H]([SiH3])[C@]1(C#CC(=S)Cl)CN1
Product: C=[NH+]C(=C=C=C([S-])Cl)C(F)[SiH3]
Barrier: 39.1 ± 0.8 kcal/mol
Reaction energy: +4.4 ± 0.8 kcal/mol

Reactant: F[C@@H]([SiH3])[C@]1(C#CC(=S)Cl)CN1
Product: F[C@H]1[SiH2]SC(Cl)=C=C[C@]12CN2
Barrier: 39.7 ± 0.8 kcal/mol
Reaction energy: -31.4 ± 0.8 kcal/mol

Reactant: F[C@@H]([SiH3])[C@]1(C#CC(=S)Cl)CN1
Product: F[C@]1([SiH3])C(=C=C(S)Cl)[C@]12CN2
Barrier: 65.8 ± 2.1 kcal/mol
Reaction energy: +29.6 ± 0.8 kcal/mol